[4+2] cycloaddition, calculated (electronic energies, gas phase; relative to separate molecules; ±0.9 kcal/mol)

barrier in kcal/mol
C=C=NC#CCl.S=C1CN=CO1 | C=C1N=C=C(Cl)C2(CN=CO2)S1 | 11.8
C=CC(=C)C.O=C[SiH2]Cl | CC1=CCOC([SiH2]Cl)C1 | 17.8
C1=CCC=C1.C=CC[SiH2]Cl | Cl[SiH2]C[C@@H]1C[C@@H]2C=C[C@H]1C2 | 18.1
C=C(C)[SiH2]Cl.C=CC=C | CC1([SiH2]Cl)CC=CCC1 | 20.3
C1=CCC=C1.Cl[SiH2]c1ccncc1 | Cl[SiH2]C1=CC=N[C@@H]2[C@H]1[C@@H]1C=C[C@H]2C1 | 27.0
C=CC=C.Cl[SiH2]c1ccco1 | Cl[SiH2]C1=C[C@@H]2CC=CC[C@@H]2O1 | 28.2
C#CC[SiH2]Cl.C=CC(=C)OC | COC1=CCC(C[SiH2]Cl)=CC1 | 29.5
C=CC(=C)OC.Cl[SiH2]c1cccs1 | COC1=CC[C@@H]2C=CS[C@]2([SiH2]Cl)C1 | 32.6
C=CC(=C)C.Cl[SiH2]c1ccccc1 | CC1=CC[C@@H]2C=CC=C([SiH2]Cl)[C@@H]2C1 | 37.5
Cc1ccc([SiH2]Cl)cc1.c1ccoc1 | CC1=C[C@@H]2C([SiH2]Cl)=C[C@H]1[C@H]1OC=C[C@H]12 | 38.7
C#[N+][O-].Cc1ccc([SiH2]Cl)cc1 | C[C@]12C=C[C@]([SiH2]Cl)(C=C1)[N+]([O-])=C2 | 40.1
C=COC.Cl[SiH2]Oc1ccccc1 | CO[C@@H]1C[C@H]2C=C[C@]1(O[SiH2]Cl)C=C2 | 40.8
Cc1ccc([SiH2]Cl)cc1.c1c[nH]cn1 | C[C@]12C=C[C@]([SiH2]Cl)(C=C1)[C@@H]1NC=N[C@@H]12 | 42.5
Cl[SiH2]c1ccncc1.O=CO | O[C@@H]1O[C@H]2C=C([SiH2]Cl)[C@@H]1C=N2 | 45.4
Cl[SiH2]c1ccncc1.c1ccoc1 | Cl[SiH2]C12C=CN(C=C1)[C@@H]1C=CO[C@@H]12 | 48.2